Computed activation energies (gas phase, electronic energies; closed-shell steps only; machine-learned potential)

# CCC12CCC1=CSN(O)C2
  CC[C@]1(CN=O)CC[C@H]1C=S   barrier 199 ± 3 kJ/mol
  CCC12C=NSC=C1CC2.O   barrier 211 ± 9 kJ/mol  (loss of water)
  CCC1(CN=O)CC/C1=C/S   barrier 212 ± 9 kJ/mol
  CC[C@]1(/C=N\O)CC[C@@H]1C=S   barrier 262 ± 3 kJ/mol
  C=C.ON1CC2=C(CC2)CS1   barrier 286 ± 3 kJ/mol  (loss of ethylene)
  CC[C@]12CCC1=CSN[C@@H]2O   barrier 338 ± 3 kJ/mol
  CCC1(C)CC/C1=C/SN=O   barrier 435 ± 3 kJ/mol

---

# CCC(C)(CC)/C(=N/C)SC
  C=C.CC/C(C)=C(\NC)SC   barrier 245 ± 3 kJ/mol  (loss of ethylene)
  C=S.CCC(C)(/C=N/C)CC   barrier 284 ± 3 kJ/mol